Isomers, calculated energies in kcal/mol (gas phase, electronic energies; best shapes found; machine-learned potential)

| isomer | energy |
|---|---|
| C/N=C/[C@@H]1S[C@@]1(C)N | 0.0 |
| CN=C=CC(C)(N)S | 12.6 ± 0.6 |
| CN=C=CC(C)([NH3+])[S-] | 33.5 ± 0.6 |
| C[N+]#CCC(C)(N)[S-] | 41.5 ± 0.6 |

---

| isomer | energy |
|---|---|
| CC1(C[SiH2]F)CCCO1 | 0.0 |
| FCC1(C[SiH3])CCCO1 | 54.7 ± 0.6 |
| C=CCC(O)(CF)C[SiH3] | 64.0 ± 0.6 |
| OCCC/C(=C/F)C[SiH3] | 66.1 ± 0.6 |
| OCCC/C(=C\[SiH3])CF | 67.5 ± 0.6 |

---

| isomer | energy |
|---|---|
| C#CCC1=CC(=C)OC1C | 0.0 |
| C#CC/C(=C/C)CC=C=O | 11.9 ± 0.4 |
| C#COC1CC(=C)CC1=C | 22.6 ± 0.4 |
| C#CCC(=C)C(C)OC#C | 49.7 ± 0.4 |

---

| isomer | energy |
|---|---|
| C=C/C(=C(\C)Cl)C(C)S | 0.0 |
| C[C@@H](S)C1=CC[C@@]1(C)Cl | 3.5 ± 0.6 |
| C/C(S)=C/[C@H]1C[C@@]1(C)Cl | 4.9 ± 0.6 |

---

| isomer | energy |
|---|---|
| C/C=C/C/C(CO)=N/C | 0.0 |
| C=C/C(C)=C(\CO)NC | 0.4 ± 0.6 |
| C=C/C(C)=C(/CO)NC | 0.6 ± 0.6 |
| CNC1(CO)CC=C1C | 7.7 ± 0.6 |
| CN[C@@]12CO[C@@H](C1)[C@H]2C | 8.0 ± 0.6 |
| CN[C@@]12CC[C@]1(C)OC2 | 14.1 ± 0.6 |
| C[NH2+]C1([CH-]O)CC=C1C | 75.5 ± 0.6 |

---

| isomer | energy |
|---|---|
| C=C1OCCCC1(C)C | 0.0 |
| C[C@@]12CCCO[C@]1(C)C2 | 9.6 ± 0.4 |
| C=CC[C@@]1(C)C[C@@]1(C)O | 19.8 ± 0.4 |
| C=C1CC1(C)CCCO | 32.8 ± 0.4 |
| CC1=CC1(C)CCCO | 44.7 ± 0.4 |

---

| isomer | energy |
|---|---|
| C[C@@H]1CC=C[C@@H]1C(=O)Br | 0.0 |
| CC/C=C\C=C/C(=O)Br | 13.7 ± 0.6 |
| C=CCC/C=C/C(=O)Br | 17.3 ± 0.6 |
| C=CC/C=C\C=C(/O)Br | 34.8 ± 0.6 |
| C=CC/C=C\C=C(\O)Br | 35.0 ± 0.6 |

---

| isomer | energy |
|---|---|
| C=C(OC(N)=C=CC)C(=O)O | 0.0 |
| CC=C=C(N)OC1COC1=O | 10.2 ± 0.8 |
| C/C=C\C(=[NH2+])OC1=C([O-])OC1 | 18.3 ± 0.8 |
| C/C=C\C(=N)OC1=C(O)OC1 | 19.6 ± 0.8 |
| CC=C=C(N)OC(=C=O)CO | 34.0 ± 0.8 |
| CC=C=C(N)OC1=C(O)OC1 | 44.1 ± 0.8 |

---

| isomer | energy |
|---|---|
| F[C@@H]1C[C@@H](S)CC=N1 | 0.0 |
| FCCC1CC=NS1 | 4.4 ± 0.6 |
| F[C@@H]1C[C@@H]2CCN1S2 | 4.9 ± 0.6 |
| FC1CC=CCN1S | 14.3 ± 0.6 |

---

| isomer | energy |
|---|---|
| C/C(=N\O)C(C)(N)N | 0.0 |
| C/C(=N/O)C(C)(N)N | 2.6 ± 0.6 |
| C/C(=[NH+]\[O-])C(C)(N)N | 9.7 ± 0.6 |
| CC(N=O)C(C)(N)N | 17.8 ± 0.6 |